[R]COC(=N)CC(F)(F)F: computed barriers for 5 substituents R (gas phase, no zero-point energy; products apart; closed-shell steps only; lowest routes found; machine-learned potential, ±0.8 kcal/mol)

R = ethynyl: C#CCOC(=N)CC(F)(F)F → C#CCO.N=C=CC(F)(F)F

| R | barrier (kcal/mol) | reaction energy (kcal/mol) |
|---|---|---|
| H | 75 | 40 |
| silyl | 77 | 41 |
| fluoromethyl | 77 | 37 |
| trifluoromethoxy | 79 | 34 |
| ethynyl | 82 | 38 |